Loss of hydrogen, calculated barrier and reaction energy (gas phase, electronic energies; products apart; closed-shell steps only; ±0.02 eV)

(barrier, reaction energy; eV)
C[SiH2]CC(S)N=O | C[Si@@H]1C[C@@H](N=O)S1.[H][H] | 2.46 | 0.25
NC1(O)CO[SiH2]SS1 | O[C@@]12CO[Si@@H](N1)SS2.[H][H] | 2.42 | 0.53
BC[C@@H]1C=N[C@@H](OC)CC1 | BCC1C=N[C-]([O+]=C)CC1.[H][H] | 3.48 | 3.10
C=CC(C)(C)[SiH3] | C=CC1(C)C[SiH2]1.[H][H] | 4.07 | 1.84
CCC(C)/C(O)=C(/C)S | CC/C(C)=C(\O)C(C)=S.[H][H] | 2.42 | 1.14
NC1(O)CO[SiH2]SS1 | N[C@@]12CO[Si@@H](O1)SS2.[H][H] | 2.09 | -0.05